Calculated start, saddle point and product (electronic energies, gas phase; from a machine-learned potential, ±0.6 kcal/mol)

C=C(C#N)C1=CCOCO1 → C=CC(=O)C(=C)C#N.C=O (retro-[4+2] cycloaddition)

Start (Å)
C -1.149 -1.305 -2.087
C -0.040 -0.993 -1.399
C 1.244 -1.441 -1.861
N 2.289 -1.786 -2.221
C -0.053 -0.211 -0.160
C 1.038 0.126 0.540
C 0.912 0.829 1.853
O -0.448 0.885 2.265
C -1.268 1.196 1.190
O -1.309 0.150 0.233
H -2.111 -0.968 -1.740
H -1.087 -1.897 -2.987
H 2.016 -0.146 0.171
H 1.440 0.282 2.633
H 1.333 1.839 1.805
H -2.280 1.311 1.561
H -0.916 2.101 0.685

Saddle point (Å), 36.6 kcal/mol above the start
C -1.054 -1.075 -2.228
C 0.048 -0.897 -1.489
C 1.241 -1.647 -1.760
N 2.215 -2.243 -1.957
C 0.085 0.093 -0.373
C 1.189 0.155 0.484
C 1.117 1.067 1.530
O -0.452 0.434 2.393
C -1.416 0.894 1.740
O -0.950 0.799 -0.180
H -1.933 -0.492 -2.002
H -1.076 -1.785 -3.039
H 1.935 -0.624 0.468
H 1.836 1.024 2.334
H 0.661 2.033 1.355
H -2.289 0.262 1.595
H -1.547 1.968 1.610

Product (Å), 17.0 kcal/mol from the start
C -0.868 -0.903 -2.451
C 0.201 -0.916 -1.645
C 1.334 -1.741 -1.948
N 2.259 -2.402 -2.170
C 0.222 -0.054 -0.407
C 1.470 -0.012 0.384
C 1.544 0.722 1.498
O -1.417 1.389 3.155
C -2.162 1.255 2.216
O -0.776 0.575 -0.113
H -1.705 -0.272 -2.190
H -0.910 -1.506 -3.345
H 2.313 -0.591 0.036
H 2.455 0.755 2.078
H 0.695 1.289 1.850
H -2.598 0.280 1.959
H -2.442 2.101 1.574

Bond lengths, start to saddle to product (Å; atoms in order): C7–O8 1.42, 1.90, 3.46; C9–O10 1.42, 1.98, 2.79


N[C@H]1O[C@]12C[C@@]2(F)CO → N[C@@H]1C[C@@](F)(CO)C1=O

Start (Å)
N 1.908 -1.802 -0.522
C 0.511 -1.874 -0.503
O -0.227 -1.686 0.765
C -0.304 -0.717 -0.254
C -1.423 0.090 -0.797
C -0.198 0.744 -0.188
F 0.670 1.365 -1.060
C -0.281 1.475 1.112
O -0.833 2.768 0.967
H 2.339 -2.650 -0.190
H 2.256 -1.010 -0.002
H 0.102 -2.688 -1.087
H -1.521 0.132 -1.872
H -2.338 0.166 -0.227
H -0.929 0.922 1.789
H 0.716 1.519 1.558
H -0.281 3.253 0.350

Saddle point (Å), 17.2 kcal/mol above the start
N 1.692 -1.441 -1.209
C 0.548 -1.764 -0.674
O -0.648 -1.609 1.235
C -0.280 -0.938 0.183
C -1.232 0.036 -0.693
C -0.135 0.564 0.139
F 0.947 1.096 -0.593
C -0.360 1.342 1.390
O -0.825 2.655 1.138
H 2.249 -2.118 -1.705
H 2.016 -0.488 -1.138
H 0.233 -2.798 -0.739
H -1.102 0.069 -1.766
H -2.237 0.111 -0.304
H -1.115 0.823 1.973
H 0.566 1.352 1.971
H -0.152 3.115 0.633

Product (Å), -32.1 kcal/mol from the start
N 0.760 -2.279 -1.262
C 0.107 -1.251 -0.509
O 1.807 -1.055 1.339
C 0.893 -0.669 0.673
C -0.049 0.232 -0.992
C 0.291 0.726 0.423
F 1.186 1.773 0.492
C -0.893 1.069 1.298
O -1.588 2.194 0.810
H 0.213 -2.563 -2.061
H 1.671 -1.981 -1.586
H -0.856 -1.623 -0.154
H 0.751 0.496 -1.681
H -1.014 0.536 -1.384
H -1.601 0.241 1.307
H -0.533 1.227 2.318
H -0.976 2.934 0.809

Bond lengths, start to saddle to product (Å; atoms in order): C2–O3 1.48, 2.26, 2.52; C4–C5 1.48, 1.62, 2.11; C2–C5 2.77, 2.53, 1.57


CC[C@](C)(CO)[C@@H](C)O → C=CC(C)(CC)CO.O (loss of water)

Start (Å)
C 1.366 1.373 -1.637
C 0.114 0.618 -1.199
C 0.039 0.276 0.294
C 0.119 1.552 1.138
C 1.206 -0.623 0.724
O 1.464 -1.726 -0.136
C -1.321 -0.387 0.582
C -1.566 -1.729 -0.087
O -1.427 -0.533 1.999
H 1.357 1.521 -2.715
H 2.280 0.830 -1.389
H 1.434 2.354 -1.171
H 0.040 -0.302 -1.782
H -0.767 1.212 -1.459
H -0.713 2.218 0.905
H 0.070 1.313 2.197
H 1.048 2.087 0.951
H 0.977 -1.050 1.699
H 2.107 -0.014 0.832
H 1.827 -1.389 -0.957
H -2.090 0.320 0.243
H -2.569 -2.079 0.167
H -1.516 -1.656 -1.172
H -0.838 -2.465 0.242
H -2.154 -1.131 2.178

Saddle point (Å), 68.6 kcal/mol above the start
C 1.166 1.585 -1.720
C -0.013 0.716 -1.297
C 0.025 0.244 0.174
C 0.030 1.435 1.129
C 1.283 -0.590 0.462
O 1.589 -1.580 -0.508
C -1.248 -0.543 0.348
C -1.435 -1.892 -0.031
O -1.134 -1.056 2.251
H 1.096 1.819 -2.781
H 2.124 1.088 -1.555
H 1.192 2.527 -1.175
H -0.073 -0.165 -1.937
H -0.940 1.272 -1.456
H -0.859 2.049 0.982
H 0.035 1.080 2.158
H 0.906 2.063 0.970
H 1.142 -1.115 1.404
H 2.128 0.094 0.583
H 1.924 -1.142 -1.292
H -2.131 0.078 0.466
H -2.435 -2.191 -0.317
H -0.610 -2.412 -0.493
H -1.359 -1.951 1.315
H -1.916 -0.824 2.767

Product (Å), 9.9 kcal/mol from the start
C 1.290 1.683 -1.803
C 0.032 0.867 -1.527
C -0.067 0.261 -0.113
C -0.128 1.368 0.946
C 1.154 -0.607 0.205
O 1.425 -1.624 -0.748
C -1.360 -0.515 -0.054
C -1.507 -1.836 0.066
O -0.745 -1.186 3.220
H 1.271 2.074 -2.819
H 2.197 1.086 -1.700
H 1.379 2.532 -1.126
H -0.048 0.056 -2.255
H -0.847 1.496 -1.684
H -0.983 2.020 0.767
H -0.227 0.941 1.944
H 0.774 1.979 0.928
H 1.000 -1.116 1.155
H 2.026 0.043 0.326
H 1.678 -1.205 -1.573
H -2.254 0.099 -0.134
H -2.496 -2.275 0.088
H -0.659 -2.505 0.113
H -1.179 -1.335 2.374
H -1.236 -1.716 3.849

Bond lengths, start to saddle to product (Å; atoms in order): C7–O9 1.43, 1.97, 3.40; C8–H24 1.09, 1.35, 2.39; O9–H24 2.68, 1.31, 0.96